Isomers by computed energy, kcal/mol (gas phase, no zero-point energy; best shapes found; ±0.6 kcal/mol)

| isomer | energy |
|---|---|
| CC(=O)C1COC=C1N | 0.0 |
| C/C(O)=C1\COC=C1N | 4.2 |
| C=C(O)C1COCC1=N | 6.3 |
| C=C(O)C1COC=C1N | 11.7 |
| C[C@]1(O)[C@@H]2CO[C@H]1C2=N | 28.5 |
| CC(=O)CCOC=C=N | 28.5 |
| C/C(O)=C\COC=C=N | 39.4 |

| isomer | energy |
|---|---|
| CB1[SiH2]CCS1 | 0.0 |
| CB1CCS[SiH2]1 | 9.9 |
| C=C[SiH2]B(C)S | 18.3 |
| C=CSB(C)[SiH3] | 27.2 |
| C[BH-]1[SiH2]CC=[S+]1 | 33.1 |

| isomer | energy |
|---|---|
| CC1=C(N)C(=O)N(C)C1 | 0.0 |
| CC1CN(C)C(=O)C1=N | 4.2 |
| CCCN(C)C(=O)C#N | 14.9 |

| isomer | energy |
|---|---|
| C=C/C=C\c1ccccc1 | 0.0 |
| C1=C(Cc2ccccc2)C1 | 34.8 |
| C1=C[C@@H]2[C@H](C=C1)[C@@H]2C1=CC1 | 70.5 |
| C1=CCC2(C=C1)CC21C=C1 | 84.6 |

| isomer | energy |
|---|---|
| C/C(=C\C=O)B(O)O | 0.0 |
| COC1C=C1B(O)O | 45.9 |
| COC1(B(O)O)C=C1 | 50.7 |

| isomer | energy |
|---|---|
| CC1=C(O)C(=O)OCC1 | 0.0 |
| C=C(C)C1(O)COC1=O | 26.3 |
| CC1(C)OC12COC2=O | 34.0 |